Easiest calculated reactions found for c1coc(C2CS2)c1, by partner (gas phase, electronic energies; relative to separate molecules; products in contact; machine-learned potential)

| partner | products | barrier (eV) | reaction energy (eV) |
|---|---|---|---|
| dimethylborane | CB(C)[C@@H]1CC=C([C@@H]2CS2)O1 | 0.51 ± 0.03 | -0.68 ± 0.03 |
| formonitrile oxide | C1=NO[C@@H]2C=C([C@@H]3CS3)O[C@H]12 | 0.66 ± 0.03 | -1.32 ± 0.03 |
| methylborane | CB[C@@H]1C=C[C@@H]([C@@H]2CS2)O1 | 1.07 ± 0.03 | -0.52 ± 0.03 |
| hydroxyborane | OB[C@@H]1C=C([C@@H]2CS2)OC1 | 1.15 ± 0.03 | -0.63 ± 0.03 |
| 1-methoxybutadiene | C=C[C@@H]1[C@H](OC)[C@@H]2C=C[C@@]1([C@H]1CS1)O2 | 1.23 ± 0.04 | -0.36 ± 0.04 |
| furan | C1=C[C@@H]2[C@H](O1)[C@@H]1C=C[C@@]2([C@H]2CS2)O1 | 1.26 ± 0.04 | +0.08 ± 0.04 |
| nitrone | CN1CSCC(c2ccco2)O1 | 1.30 ± 0.09 | -1.26 ± 0.04 |
| formic acid | O=CO[C@@]1([C@@H]2CS2)CC=CO1 | 1.55 ± 0.03 | +0.02 ± 0.03 |
| vinyl alcohol | O=CC[C@@H]1C=C([C@H]2CS2)OC1 | 1.55 ± 0.03 | -0.64 ± 0.03 |
| trimethylamine | C=C([S-])c1ccco1.C[NH+](C)C | 2.08 ± 0.10 | -0.12 ± 0.04 |